[1,3] shift of a group: 15 computed examples (gas phase, electronic energies; closed-shell steps only)

barrier, reaction energy in kcal/mol
C=C1PCSC1(C)C | CC(C)=C1CSCP1 | 59.3 ± 2.1 | -0.9 ± 0.6
O=S(=O)(Cl)CC(F)F | C=S(=O)(Cl)OC(F)F | 98.4 ± 0.6 | 47.8 ± 0.6
CCC1(Cl)CC1=C=C=C=S | CC/C(Cl)=C1/CC1=C=C=S | 45.2 ± 2.2 | 2.0 ± 0.7
FC1=NC2(CC2)OC1 | FC1(N=C2CC2)CO1 | 73.9 ± 0.6 | 34.4 ± 0.6
O=C1C[SiH2]OC(F)C1 | C=C1CC(F)O[SiH2]O1 | 39.2 ± 0.6 | -11.2 ± 0.6
CC1(C)C(O)=CCN1Cl | C=CC1(O)N(Cl)C1(C)C | 60.2 ± 2.1 | 22.1 ± 0.6
C#CC1(C#N)NO1 | N#CC1=C=CON1 | 66.3 ± 0.5 | -8.3 ± 0.5
CC1C=C(F)SP(C)O1 | C[C@@H]1OP(C)[C@H]1C(F)=S | 53.8 ± 0.7 | 15.2 ± 0.7
CC1C2=C(C=CS2)N1O | C[C@@H]1N=C2C=CS[C@@]21O | 49.5 ± 0.6 | -27.6 ± 0.6
CCC#COCN | CCC(=C=O)CN | 36.7 ± 0.5 | -30.7 ± 0.5
CC1=C(F)N2CC12N | C[C@@]12C[C@]1(N)N=C2F | 20.8 ± 0.6 | -11.8 ± 0.6
CC1C(=C(F)F)N1C | C/C=C1/N(C)C1(F)F | 38.0 ± 2.1 | -7.8 ± 0.6
C[C@@H]1CC(=C=O)[C@@H]1F | CC1C=C(C(=O)F)C1 | 45.9 ± 0.6 | -18.0 ± 0.6
COC(NO)SPO | COC([S-])[NH+](O)PO | 34.7 ± 0.6 | 19.9 ± 0.6
C/C=[O+]/[B-](F)(F)F | CC(F)OB(F)F | 27.1 ± 0.5 | 4.4 ± 0.5